Computed reactions and barriers (electronic energies, gas phase; reactants and products apart; closed-shell steps only)

reactant: C1N2NC([OH:1])=[C:2]12.C=CC[CH:3]=[CH2:4]
product: C=CC[CH2:3][CH2:4][C:2]12CN1NC2=[O:1]
bonds: broken O1–H5; formed C2–C4, H5–C3
barrier: 13.1 ± 0.8 kcal/mol
reaction energy: -84.4 ± 0.8 kcal/mol

reactant: C=C[CH2:4]C=[CH2:3].O[C:1]1=[C:2]2CN2N1
product: C=C/[CH:4]=C\[CH2:3][C@@:1]1(O)NN2C[C@@H:2]21
bonds: broken C4–H5; formed C1–C3, C2–H5
barrier: 21.5 ± 1.0 kcal/mol
reaction energy: -66.1 ± 0.8 kcal/mol

reactant: C=CC[CH:4]=[CH2:3].OC1=[C:2]2CN2[NH:1]1
product: C=CC[C@H:4]([C@@:2]12CN1[N:1]=C2O)[CH3:3]
bonds: broken N1–H5; formed C2–C4, H5–C3
barrier: 29.3 ± 0.8 kcal/mol
reaction energy: -68.7 ± 0.8 kcal/mol

reactant: C[C@@H](O)[C@:1](C)([OH:2])[PH:3]S
product: CC(O)/[C:1](C)=[P:3]/S.[OH2:2]
bonds: broken C1–O2, P3–H4; formed O2–H4
barrier: 55.4 ± 0.6 kcal/mol
reaction energy: +10.1 ± 0.6 kcal/mol

reactant: C[C@@](O)(PS)[C@@H:2]([CH3:1])[OH:3]
product: CC(O)(PS)[CH:2]=[CH2:1].[OH2:3]
bonds: broken C1–H4, C2–O3; formed O3–H4
barrier: 72.5 ± 0.6 kcal/mol
reaction energy: +16.2 ± 0.6 kcal/mol

reactant: C[C@@H](O)[C@:1](PS)([CH3:2])[OH:3]
product: CC(O)[C:1](PS)=[CH2:2].[OH2:3]
bonds: broken C1–O3, C2–H4; formed O3–H4
barrier: 74.4 ± 0.6 kcal/mol
reaction energy: +17.1 ± 0.6 kcal/mol

reactant: C[C@@H:1](O)[C@@:2](C)(PS)[OH:3]
product: C/[C:1](O)=[C:2](/C)PS.[OH2:3]
bonds: broken C1–H4, C2–O3; formed O3–H4
barrier: 74.6 ± 0.6 kcal/mol
reaction energy: +8.9 ± 0.6 kcal/mol

reactant: C[C@H](O)[C@@:1](PS)([CH3:2])[OH:3]
product: CC(O)[C:1](PS)=[O:3].[CH4:2]
bonds: broken C1–C2, O3–H4; formed C2–H4
barrier: 90.4 ± 2.1 kcal/mol
reaction energy: +12.7 ± 0.6 kcal/mol

reactant: C[C@](O)(PS)[C@H:2]([CH3:1])[OH:3]
product: CC(O)(PS)[CH:2]=[O:3].[CH4:1]
bonds: broken C1–C2, O3–H4; formed C1–H4
barrier: 92.5 ± 0.6 kcal/mol
reaction energy: +11.7 ± 0.6 kcal/mol

reactant: CC/C=C(\C)[C@H:1]([F:2])[C@@H:3](C)Cl
product: CC/C=C(C)/[CH:1]=[C:3](/C)Cl.[FH:2]
bonds: broken C1–F2, C3–H4; formed F2–H4
barrier: 62.9 ± 0.7 kcal/mol
reaction energy: +12.2 ± 0.7 kcal/mol

reactant: C[C@@H](Cl)[C@@H](F)/C(=C/[CH2:2][CH3:1])[CH3:3]
product: C[C@@H](Cl)[C@@H](F)C(C=[CH2:2])=[CH2:3].[CH4:1]
bonds: broken C1–C2, C3–H4; formed C1–H4
barrier: 82.6 ± 2.1 kcal/mol
reaction energy: +21.5 ± 0.7 kcal/mol

reactant: C1O[C:4]1=[NH:3].ClC=[C:1]=C1C[NH:2]1
product: Cl/C=[C:1](/C1=[N:2]C1)[C:4]1([NH2:3])CO1
bonds: broken N2–H5; formed C1–C4, H5–N3
barrier: 19.1 ± 0.7 kcal/mol
reaction energy: -47.4 ± 0.7 kcal/mol